Computed reactions, easiest found (gas phase, electronic energies; reactants and products apart; from a machine-learned potential)

reaction, barrier, reaction energy (kJ/mol)
CCC(CC)=C(O)P>>CCC1(CC)PC1O  223 ± 9  5 ± 2
CCC(CC)=C(O)P>>CCC(=C=O)CC.P  227 ± 2  76 ± 2
CCC(CC)=C(O)P>>CCC(CC)C(O)=P  236 ± 3  -21 ± 2
CCC(CC)=C(O)P>>CCC(=C=P)CC.O  246 ± 2  81 ± 2
CCC(CC)=C(O)P>>CCC(CC)C(=O)P  264 ± 2  -37 ± 2
CCC(CC)=C(O)P>>C.C=C(CC)C(O)=P  301 ± 2  56 ± 2
CC(Br)C1=CS1.FC1=C(Br)ON1>>CC(Br)C12[CH-][S+]1C1(Br)ONC12F  49 ± 4  -89 ± 4
CC(Br)C1=CS1.FC1=C(Br)ON1>>C[C@@H](Br)[C@@H]1S[C@H]1[C@@]1(Br)ON=C1F  53 ± 4  -327 ± 4
CC[C@@]1(O)CCS[C@@H]1C=O>>CCC(=O)CCS/C=C/O  161 ± 3  57 ± 3
CC[C@@]1(O)CCS[C@@H]1C=O>>CCC(O)(/C=C\O)CC=S  229 ± 3  106 ± 3
CC[C@@]1(O)CCS[C@@H]1C=O>>CC/C(O)=C\CS/C=C\O  242 ± 3  89 ± 3
CC[C@@]1(O)CCS[C@@H]1C=O>>CCC1=CCSC1C=O.O  292 ± 3  54 ± 3
CC[C@@]1(O)CCS[C@@H]1C=O>>CCC1(O)CCS/C1=C/O  297 ± 3  32 ± 3
C=NS/C(Cl)=C/C(C)=C/O>>C#N.C/C(=C\O)CC(=S)Cl  150 ± 3  -19 ± 3
C=NS/C(Cl)=C/C(C)=C/O>>C/N=S1C(Cl)=C/1/C(C)=C/O  259 ± 9  192 ± 3
C=NS/C(Cl)=C/C(C)=C/O>>C=NS/C(Cl)=C/C(C)C=O  273 ± 3  -17 ± 3
C=NS/C(Cl)=C/C(C)=C/O>>C=NS[C@@H](Cl)[C@@H]1C(=C)[C@@H]1O  296 ± 9  93 ± 3
Brc1ccco1.C=NC(C)SC>>CS[C@@H](C)N1C[C@H]2C=C[C@]1(Br)O2  108 ± 4  -26 ± 4
Brc1ccco1.C=NC(C)SC>>CS/C(C)=N\CC1CC=C(Br)O1  144 ± 4  -74 ± 4
Brc1ccco1.C=NC(C)SC>>CS/C(C)=N\CC1C=C(Br)OC1  161 ± 4  -69 ± 4
Brc1ccco1.C=NC(C)SC>>CS/C(C)=N\C[C@@H]1C=CO[C@H]1Br  162 ± 4  -89 ± 4
Brc1ccco1.C=NC(C)SC>>C=N[C@@H](C[C@@]1(Br)C=CCO1)SC  287 ± 4  -55 ± 4
CC(=C=S)C(C)(C)C(C)C>>CC1(C)C(C)(C)C1(C)C=S  185 ± 9  18 ± 3
CC(=C=S)C(C)(C)C(C)C>>CC1=C(S)CC(C)C1(C)C  205 ± 3  -95 ± 3
CC(=C=S)C(C)(C)C(C)C>>C=C(C)C(C)C.CC=C=S  305 ± 9  101 ± 3
CC(=C=S)C(C)(C)C(C)C>>CC(=S)/C(C)=C(\C)C(C)C  314 ± 3  -16 ± 3
CC(=C=S)C(C)(C)C(C)C>>CC(C)C(C)(C)C1=C(S)C1  319 ± 3  114 ± 3